Computed activation energies (gas phase, no zero-point energy; relative to separate molecules; closed-shell steps only; ±3 kJ/mol)

COc1ccc([CH2:1][C:2](=O)[S:3]C)cc1>>COc1ccc([CH:1]([CH:2]=O)[S:3]C)cc1
broken C1–H4, C2–S3; formed C1–S3, C2–H4
activation energy 297 kJ/mol

COc1ccc([CH2:1]C(=O)SC)[cH:2]c1>>COC1=C[CH2:2]/C(=[CH:1]\C(=O)SC)C=C1
broken C1–H3; formed C2–H3
activation energy 379 kJ/mol

CP(CF)/C(=C(\N)[CH3:1])[PH:2][NH2:3]>>CP(CF)C(C(N)=[CH2:1])=[PH:2].[NH3:3]
broken C1–H4, P2–N3; formed N3–H4
activation energy 203 kJ/mol

CP(C)[c:1]1cc[cH:2][nH]1.[SiH4:3]>>CP(C)[C@@H:1]1C=C[C@@H:2]([SiH3:3])N1
broken Si3–H4; formed C1–H4, C2–Si3
activation energy 176 kJ/mol

CP(C)[c:1]1cc[cH:2][nH]1.[SiH4:3]>>CP(C)[C:1]1([SiH3:3])C=C[CH2:2]N1
broken Si3–H4; formed C1–Si3, C2–H4
activation energy 181 kJ/mol

CP(C)c1c[cH:1][cH:2][nH]1.[SiH4:3]>>CP(C)C1=C[CH:1]([SiH3:3])[CH2:2]N1
broken Si3–H4; formed C1–Si3, C2–H4
activation energy 273 kJ/mol